Calculated start, saddle point and product (gas phase, no zero-point energy; machine-learned potential, ±0.02 eV)

C=NC1=CC1(C)CN → C=N[C]/C=C(/C)CN (ring opening)

Start (Å)
C 2.620 -1.099 0.782
N 2.577 -0.246 -0.169
C 1.306 0.157 -0.535
C 0.567 0.855 -1.339
C -0.171 0.009 -0.303
C -0.903 -1.239 -0.752
C -0.812 0.723 0.869
N -2.118 1.256 0.480
H 1.724 -1.483 1.271
H 3.588 -1.455 1.113
H 0.464 1.509 -2.186
H -1.923 -0.994 -1.046
H -0.963 -1.971 0.056
H -0.394 -1.701 -1.596
H -0.978 0.012 1.682
H -0.117 1.489 1.234
H -2.577 1.688 1.270
H -1.995 1.979 -0.218

Saddle point (Å), 0.95 eV above the start
C 3.156 -1.297 0.477
N 2.690 -0.163 0.111
C 1.481 0.306 -0.018
C 0.668 0.507 -1.061
C -0.432 0.079 -0.268
C -1.289 -1.062 -0.735
C -0.970 0.877 0.893
N -2.234 1.499 0.477
H 2.510 -2.132 0.733
H 4.228 -1.421 0.533
H 0.807 0.426 -2.135
H -2.332 -0.746 -0.767
H -1.219 -1.895 -0.033
H -0.980 -1.421 -1.715
H -1.193 0.210 1.726
H -0.209 1.584 1.221
H -2.741 1.838 1.283
H -2.043 2.299 -0.111

Product (Å), -0.45 eV from the start
C 3.996 -0.072 0.192
N 2.719 -0.042 0.281
C 1.517 0.056 0.468
C 0.512 -0.565 -0.379
C -0.807 -0.433 -0.154
C -1.819 -1.060 -1.056
C -1.348 0.373 0.993
N -2.029 1.562 0.467
H 4.542 -0.844 0.710
H 4.505 0.694 -0.373
H 0.850 -1.151 -1.232
H -2.520 -0.304 -1.407
H -2.400 -1.805 -0.508
H -1.352 -1.544 -1.910
H -2.095 -0.227 1.517
H -0.539 0.600 1.688
H -2.497 2.049 1.219
H -1.337 2.201 0.096

Bond lengths, start to saddle to product (Å; atoms in order): C3–C5 1.50, 1.94, 2.45